Computed reactions, easiest found (gas phase, electronic energies; products apart; machine-learned potential)

reactant: C=C(CCS)C(=C)NC
product: C=C1CCSC1(C)NC
barrier: 31 ± 1 kcal/mol
reaction energy: -15 ± 1 kcal/mol

reactant: C=C(CCS)C(=C)NC
product: C=C(C)C(=C)NC.C=S
barrier: 37 ± 1 kcal/mol
reaction energy: 25 ± 1 kcal/mol

reactant: C=C(CCS)C(=C)NC
product: CNC1=C(C)CCSC1
barrier: 49 ± 2 kcal/mol
reaction energy: -15 ± 1 kcal/mol

reactant: C=C(CCS)C(=C)NC
product: C=C(NC)C1CCSC1
barrier: 62 ± 2 kcal/mol
reaction energy: -16 ± 1 kcal/mol

reactant: C=C(CCS)C(=C)NC
product: C=C1CCSCC1NC
barrier: 68 ± 2 kcal/mol
reaction energy: -12 ± 1 kcal/mol


reactant: CN(Cc1ccc([N+](=O)[O-])cc1)[N+](=O)[O-]
product: C/N=C\c1ccc([N+](=O)[O-])cc1.O=NO
barrier: 53 ± 1 kcal/mol
reaction energy: 4 ± 1 kcal/mol

reactant: CN(Cc1ccc([N+](=O)[O-])cc1)[N+](=O)[O-]
product: CO/[N+]([O-])=N/Cc1ccc([N+](=O)[O-])cc1
barrier: 71 ± 1 kcal/mol
reaction energy: 13 ± 1 kcal/mol


reactant: CN(CB(O)O)[N+](=O)[O-]
product: C=NC.O=NOB(O)O
barrier: 38 ± 1 kcal/mol
reaction energy: -12 ± 1 kcal/mol

reactant: CN(CB(O)O)[N+](=O)[O-]
product: C/N=C/B(O)O.O=NO
barrier: 46 ± 1 kcal/mol
reaction energy: 1 ± 1 kcal/mol

reactant: CN(CB(O)O)[N+](=O)[O-]
product: C=NCB(O)O.O=NO
barrier: 51 ± 1 kcal/mol
reaction energy: 4 ± 1 kcal/mol

reactant: CN(CB(O)O)[N+](=O)[O-]
product: C/N=C\B(O)O.O=NO
barrier: 55 ± 1 kcal/mol
reaction energy: 11 ± 1 kcal/mol

reactant: CN(CB(O)O)[N+](=O)[O-]
product: CN1CB(O)O[N+]1([O-])O
barrier: 58 ± 1 kcal/mol
reaction energy: 49 ± 1 kcal/mol

reactant: CN(CB(O)O)[N+](=O)[O-]
product: C/N=[N+](\[O-])OCB(O)O
barrier: 68 ± 1 kcal/mol
reaction energy: 12 ± 1 kcal/mol

reactant: CN(CB(O)O)[N+](=O)[O-]
product: CO/[N+]([O-])=N/CB(O)O
barrier: 73 ± 1 kcal/mol
reaction energy: 11 ± 1 kcal/mol


reactant: CC#CCN(C)[N+](=O)[O-]
product: C=C=C(C)O/[N+]([O-])=N/C
barrier: 47 ± 1 kcal/mol
reaction energy: 15 ± 1 kcal/mol

reactant: CC#CCN(C)[N+](=O)[O-]
product: CC#C/C=N\C.O=NO
barrier: 49 ± 1 kcal/mol
reaction energy: 1 ± 1 kcal/mol

reactant: CC#CCN(C)[N+](=O)[O-]
product: C=NCC#CC.O=NO
barrier: 51 ± 1 kcal/mol
reaction energy: 4 ± 1 kcal/mol


reactant: C=CCCN(C)[N+](=O)[O-]
product: C=CC/C=N/C.O=NO
barrier: 51 ± 1 kcal/mol
reaction energy: 2 ± 1 kcal/mol

reactant: C=CCCN(C)[N+](=O)[O-]
product: C=CCCN=C.O=NO
barrier: 53 ± 1 kcal/mol
reaction energy: 5 ± 1 kcal/mol

reactant: C=CCCN(C)[N+](=O)[O-]
product: C=CC/C=N\C.O=NO
barrier: 54 ± 1 kcal/mol
reaction energy: 6 ± 1 kcal/mol

reactant: C=CCCN(C)[N+](=O)[O-]
product: C/N=[N+](\[O-])O.C=CC=C
barrier: 54 ± 1 kcal/mol
reaction energy: 24 ± 1 kcal/mol

reactant: C=CCCN(C)[N+](=O)[O-]
product: C=CCCO/[N+]([O-])=N/C
barrier: 68 ± 1 kcal/mol
reaction energy: 12 ± 1 kcal/mol


reactant: Cc1ccc(CN(C)[N+](=O)[O-])cc1
product: C=NCc1ccc(C)cc1.O=NO
barrier: 53 ± 1 kcal/mol
reaction energy: 6 ± 1 kcal/mol

reactant: Cc1ccc(CN(C)[N+](=O)[O-])cc1
product: C/N=[N+](\[O-])OCc1ccc(C)cc1
barrier: 63 ± 1 kcal/mol
reaction energy: 12 ± 1 kcal/mol

reactant: Cc1ccc(CN(C)[N+](=O)[O-])cc1
product: CO/[N+]([O-])=N/Cc1ccc(C)cc1
barrier: 71 ± 1 kcal/mol
reaction energy: 14 ± 1 kcal/mol

reactant: Cc1ccc(CN(C)[N+](=O)[O-])cc1
product: C=NC.Cc1ccc(ON=O)cc1
barrier: 81 ± 2 kcal/mol
reaction energy: 14 ± 1 kcal/mol